Isomers by computed energy, kcal/mol (electronic energies, gas phase; best shapes found; from a machine-learned potential)

CC1OCC/C1=N\O < C=C/C(=N\O)C(C)O < C=C/C(CCO)=N/O < CC1OCC/C1=[NH+]\[O-] < C/C=C(/CCO)N=O < CCOC(C)C#[N+][O-] < C=C(N=O)C(C)OC
0.0, 8.6 ± 0.6, 10.0 ± 0.6, 13.3 ± 0.6, 24.4 ± 0.6, 27.6 ± 0.6, 34.8 ± 0.6

C#C[C@@]1(CC)ON[C@H]1C < C=C=C(CC)ONC=C < CCC1=C=CONC1C
0.0, 0.5 ± 0.6, 2.1 ± 0.6

CCO[C@H](F)[C@H](C)CNC=O < CCO[C@@]1(F)OCNC[C@H]1C < C=NC[C@@H](C)[C@@](O)(F)OCC < C=NCOC(F)(CC)OCC
0.0, 3.0 ± 0.8, 13.6 ± 0.8, 25.1 ± 0.8

CC1(C(=N)CCl)CO1 < C=C(CO)[C@@H]1N[C@@H]1Cl < C/C(CO)=C1/NC1Cl < C[C@@]1([C@@H]2N[C@@H]2Cl)CO1 < CC1(/C=[NH+]\[CH-]Cl)CO1
0.0, 11.8 ± 0.6, 18.8 ± 0.6, 18.9 ± 0.6, 43.4 ± 0.6

CC(=N)/C(C)=C(/C)Cl < C=C(Cl)/C(C)=C(\C)N < C=C(N)/C(C)=C(/C)Cl
0.0, 1.2 ± 0.6, 2.9 ± 0.6

OC1=C(F)C(OS)CN1 < [O-]C1=C(F)C(OS)C[NH2+]1 < C=[NH+][C-](O)/C(F)=C/OS < [OH2+]C1=C(F)C(OS)C[N-]1
0.0, 10.8 ± 0.6, 43.4 ± 0.7, 76.1 ± 0.6

NCC1CN(O)CS1 < N/C=C/CN(O)CS < NC/C=C/N(O)CS < CSC(CN)CN=O < [NH3+]C[C-]1CN(O)CS1
0.0, 15.5 ± 0.6, 18.6 ± 0.6, 19.5 ± 0.6, 58.0 ± 0.6

CCN=C=C(N)CO < NC1[C]N(CO)CC1 < CCN(C#CN)CO
0.0, 6.9 ± 0.6, 13.6 ± 0.6

CCO/C(C=C=S)=N\CS < CCOC(=C=S)/C=N/CS < C=[N+]1C(OCC)=C([S-])C1S < CCOC1=C([S-])C=[N+]1CS < CCOC1=C([S-])C2SC[NH+]12 < CCOC12C(S)=C1N2CS < CC/[O+]=C1\C([S-])=C[NH+]1C[S-]
0.0, 12.6 ± 0.7, 14.8 ± 0.7, 36.9 ± 0.7, 37.3 ± 0.7, 59.5 ± 0.7, 69.4 ± 0.7

N#CC#CC=C=O < N#CC1=C=C=CO1 < N#CC1=C=C[C]O1
0.0, 69.0 ± 2.1, 72.3 ± 2.1